Computed reactions and their energies (gas phase, electronic energies; products apart; closed-shell steps only)

reaction, reaction energy (kcal/mol)
CO[C@@H]1OCS[C@@H]1F >> C=O.CO[C@@H]1S[C@@H]1F  +32.3 ± 0.6
CO[C@@H]1OCS[C@@H]1F >> C=[O+][C@@H](OC)[C@@H](F)[S-]  +68.6 ± 2.1
CO[C@@H]1OCS[C@@H]1F >> COCC(F)SC=O  -1.3 ± 0.6
CO[C@@H]1OCS[C@@H]1F >> COC1(F)CSCO1  -15.2 ± 0.6
CO[C@@H]1OCS[C@@H]1F >> C=S.COC(=O)CF  +8.7 ± 0.6
C/C(=C/CO)O/N=C\F >> CC1(/C=C\O)ON1CF  +2.6 ± 0.6
C/C(=C/CO)O/N=C\F >> C=CC(=C)O/N=C\F.O  +9.5 ± 0.6
C[C@@H]1N[SiH2]CC[C@H]1Cl >> CC1=CCC[SiH2]N1.Cl  +12.9 ± 0.6
C[C@@H]1N[SiH2]CC[C@H]1Cl >> CC1[NH2+][SiH2]CC[C-]1Cl  +69.6 ± 0.6
C[C@@H]1N[SiH2]CC[C@H]1Cl >> C[C@@H]1[NH2+][SiH-]CC[C@H]1Cl  +36.5 ± 0.6
C[C@@H]1N[SiH2]CC[C@H]1Cl >> CC[C@@H](Cl)[C@H](C)N=[SiH2]  +45.2 ± 0.6
O=N[C@@]1(Cl)S[C@@H]1Cl >> O=NS/C(Cl)=C/Cl  -7.7 ± 0.5
O=N[C@@]1(Cl)S[C@@H]1Cl >> Cl[C@@H]1ON2S[C@@]12Cl  +11.1 ± 0.5